Calculated reaction energies (gas phase, electronic energies; products apart; closed-shell steps only; ±2 kJ/mol)

Start: C=CN1NCC1(C)N
1. C/C=N\NCC(C)=N; ΔE -74 kJ/mol
2. C=C(N)CN/N=C/C; ΔE -59 kJ/mol
Start: CC[C@@]1(C=O)C[C@@H](C)C(C)=N1
1. C=C1N[C@@](C=O)(CC)C[C@H]1C; ΔE 35 kJ/mol
2. C/C=C1/CC(C)C(C)=N1.C=O; ΔE 118 kJ/mol
3. CC/C(C=O)=N/C(C)=C(C)C; ΔE 91 kJ/mol
Start: CC1(CBS)CC1
1. C=C(C)CCBS; ΔE -25 kJ/mol
2. CC1(C)CC1BS; ΔE -21 kJ/mol
Start: CCC(O)/C=C\C(=O)c1ccco1
1. CC.O=C/C=C\C(=O)c1ccco1; ΔE 68 kJ/mol